Loss of isocyanic acid, calculated reaction energy and barrier (gas phase, electronic energies; products apart; closed-shell steps only; machine-learned potential, ±0.6 kcal/mol)

reaction energy, barrier in kcal/mol
- N=C(CC1CCC1)C(N)=O → N=C=O.N=CCC1CCC1: 21.8, 90.7
- C=NN(C)C(=N)O → C/N=N/C.N=C=O: -0.4, 38.3
- COC/C(OC#N)=C(/C)OS → COC=C=C(C)OS.N=C=O: 0.1, 49.6
- C=NN(C)C(=N)O → C=[NH+][N-]C.N=C=O: 24.1, 34.7
- N=C(O)Cc1ccco1 → Cc1ccco1.N=C=O: 3.8, 83.5
- CP(C)CC(=N)C(N)=O → CP(C)CC=N.N=C=O: 22.0, 90.0